[R]CC(Cl)CN ([1,3] hydrogen shift): computed barriers for 5 substituents R (gas phase, no zero-point energy; closed-shell steps only; lowest routes found; ±2 kJ/mol)

R = ethyl: CCCC(Cl)CN → CCC[C-](Cl)C[NH3+]

| R | barrier (kJ/mol) | reaction energy (kJ/mol) |
|---|---|---|
| methylsulfonyl | 264 | 240 |
| difluoromethyl | 271 | 256 |
| hydroxy | 274 | 255 |
| ethyl | 284 | 270 |
| H | 287 | 274 |